Loss of ammonia: 6 computed examples (gas phase, electronic energies; products apart; closed-shell steps only)

barrier, reaction energy in kcal/mol
C[C@@H](F)[C@@H](N)O → CC(F)C=O.N: 42 ± 1, +15 ± 1
CC(C)(Br)C(C)(CN)NSN → CC(C)(Br)C(C)(CN)N=S.N: 54 ± 1, +29 ± 2
NC1CNN=C(C(F)F)N1N → N.NN1C=CNN=C1C(F)F: 69 ± 1, +19 ± 1
BC[C@@H](C)[C@H](N)CCCl → BC/C(C)=C\CCCl.N: 76 ± 1, +10 ± 1
CC(C)(N)C(C)(C)F → C=C(C)C(C)(C)F.N: 77 ± 1, +17 ± 1
CN1CCOC(N)C1 → CN1C=COCC1.N: 77 ± 1, +18 ± 1